[R]C=CCCl with hydroxylamine (addition): calculated barriers for 7 substituents R (gas phase, electronic energies; relative to separate molecules; closed-shell steps only; lowest routes found; ±0.6 kcal/mol)

R = tert-butyl: CC(C)(C)/C=C/CCl.NO → CC(C)(C)C(CCCl)NO

barrier, kcal/mol
CN(C)/C=C/CCl.NO → CN(C)C(CCCl)NO: 45
CC(=O)C/C=C/CCl.NO → CC(=O)CC(CCCl)NO: 50
FC/C=C/CCl.NO → ONC(CF)CCCl: 51
CC(C)/C=C/CCl.NO → CC(C)C(CCCl)NO: 49
CC(C)(C)/C=C/CCl.NO → CC(C)(C)C(CCCl)NO: 48
CP(C)/C=C/CCl.NO → CP(C)C(CCCl)NO: 45
ClC/C=C/C1CCC1.NO → ONC(CCCl)C1CCC1: 51